Easiest reactions found, calculated (electronic energies, gas phase; relative to separate molecules; products apart, ions in contact; closed-shell steps only)

reaction, barrier, reaction energy (kcal/mol)
CN(C)C.COCOCF -> CN(C)CCOCF.CO | 96.7 ± 0.7 | -1.4 ± 0.7
CN(C)C.COCOCF -> CCN(C)C.OCOCF | 100.2 ± 2.1 | -10.9 ± 0.7
CN(C)C.COCOCCO -> COCCN(C)C.OCCO | 89.2 ± 0.8 | -1.0 ± 0.8
CN(C)C.COCOC -> C.CN(C)C.COC=O | 85.5 ± 0.6 | -16.6 ± 0.6
COCOCF.CP(C)C -> C.COCOC(F)P(C)C | 109.6 ± 0.7 | -1.2 ± 0.7
COCOCCC#N.CP(C)C -> CCP(C)C.N#CCCOCO | 99.0 ± 2.2 | -8.5 ± 0.8
COCOCC(=O)O.CP(C)C -> COCOCC(=O)CP(C)C.O | 79.1 ± 0.8 | 5.5 ± 0.8
COCOCC(=O)O.CP(C)C -> CCP(C)C.O=C(O)COCO | 99.6 ± 2.2 | -11.8 ± 0.8
COCOCC(=O)O.CP(C)C -> COCOCC(C)=O.CP(C)O | 104.4 ± 0.8 | -1.4 ± 0.8
COCOCS(C)=O.CP(C)C -> COCOC[S+](C)C.CP(C)[O-] | 71.7 ± 0.9 | 14.5 ± 0.8
COCOC[N+](=O)[O-].CP(C)C -> COCOCN1OP(C)(C)(C)O1 | 21.1 ± 0.8 | -15.6 ± 0.9
COCOC[N+](=O)[O-].CP(C)C -> COCOCN=O.CP(C)(C)=O | 31.2 ± 0.8 | -36.8 ± 0.8